Calculated relative energies of isomers, kcal/mol (gas phase, electronic energies; best shapes found; from a machine-learned potential, ±0.6 kcal/mol)

C[C@]12CC[C@H]1CC2=S < CC1(C=C=S)CCC1 < CC1(C2=CS2)CCC1
0.0, 1.8, 27.4

CCSC1=CC(=N)C(N)S1 < CCSC(=S)C1N/C1=C\N < CCS/C(S)=C/N=C=CN < CCS/C(S)=C\NC#CN < CCSC(=S)C1[NH2+]/C1=C/[NH-]
0.0, 38.3, 40.2, 48.1, 65.2

C/C(=N/N[SiH3])C(C)CC#N < CC1=C(/N=N/N[SiH3])CC1C < C[C@H]1CC2=NN(N[SiH3])[C@@]21C
0.0, 32.6, 74.0

CCOCC(N)C=N < CCOC(C=N)CN < CCOC[C@H]1N[C@@H]1N < CCOCC([NH3+])[C-]=N
0.0, 1.4, 15.3, 63.2